Addition, calculated (gas phase, electronic energies; relative to separate molecules; closed-shell steps only)

(barrier, reaction energy; kJ/mol)
C=CC(Br)=C=O.CCSN[SiH3]>>CCSN[SiH2]C/C=C(/Br)C=O  84 ± 3  -164 ± 3
C=CC(N)=O.CC(=O)O>>CC(=O)OCCC(N)=O  127 ± 3  -64 ± 3
C=CSC.Oc1ccccc1>>CSC(C)Oc1ccccc1  177 ± 3  -61 ± 3
C=Cc1ccccc1.Cl>>C=C[C@H]1C=CC=C[C@@H]1Cl  222 ± 3  81 ± 3
C=CCN.c1cc[nH]c1>>CC(CN)c1ccc[nH]1  261 ± 9  -128 ± 3
C=CBr.C=P>>C=C(Br)PC  268 ± 2  -134 ± 1